Lowest calculated barriers found (electronic energies, gas phase; reactants and products apart; machine-learned potential)

Start: NC([O-])=C=[N+]=O
1. N=C=O.[C-]#[N+]O; barrier 47 ± 1 kcal/mol, ΔE = 29 ± 1 kcal/mol
2. N=C(O)C#[N+][O-]; barrier 48 ± 1 kcal/mol, ΔE = 12 ± 1 kcal/mol
3. C#[N+][O-].N=C=O; barrier 58 ± 1 kcal/mol, ΔE = 14 ± 1 kcal/mol
4. N[N+](=O)C#C[O-]; barrier 76 ± 1 kcal/mol, ΔE = 50 ± 1 kcal/mol


Start: N/C=N/C#CF.NCC1C=NC1
1. N=CNC#CF.NCC1C=NC1; barrier 23 ± 1 kcal/mol, ΔE = 5 ± 1 kcal/mol


Start: C1CSN2CC2C1
1. CC1=NSCCC1; barrier 49 ± 2 kcal/mol, ΔE = -29 ± 1 kcal/mol
2. C1=NSCCCC1; barrier 68 ± 2 kcal/mol, ΔE = -19 ± 1 kcal/mol